Calculated start, saddle point and product (gas phase, electronic energies; ±0.6 kcal/mol)

O=C1O[C@H]2[C@H](F)[C@H]2O1 → O=C/C=C/F.O=C=O (loss of carbon dioxide)

Start (Å)
O -0.455 2.873 -0.181
C -0.406 1.692 -0.145
O -0.009 0.900 -1.180
C -0.056 -0.447 -0.782
C 0.883 -0.818 0.324
F 1.160 -2.141 0.437
C -0.527 -0.424 0.639
O -0.712 0.935 0.946
H -0.369 -1.144 -1.540
H 1.703 -0.163 0.585
H -1.237 -1.102 1.081

Saddle point (Å), 46 kcal/mol above the start
O -0.379 2.910 -0.050
C -0.461 1.738 0.079
O -0.011 0.928 -1.166
C -0.370 -0.309 -0.981
C 0.992 -0.896 0.531
F 1.404 -1.919 1.284
C -0.375 -0.640 0.404
O -0.858 0.947 0.992
H -0.690 -0.922 -1.808
H 1.777 -0.305 0.089
H -1.054 -1.375 0.814

Product (Å), -28 kcal/mol from the start
O 0.614 3.422 -0.659
C 0.548 2.837 0.336
O -0.640 0.649 -1.025
C -0.715 -0.553 -1.173
C 0.267 -1.163 0.965
F 0.723 -2.050 1.843
C -0.206 -1.549 -0.218
O 0.498 2.275 1.353
H -1.194 -0.968 -2.073
H 0.319 -0.142 1.314
H -0.239 -2.596 -0.479

Bond lengths, start to saddle to product (Å; atoms in order): C2–O3 1.36, 1.55, 2.84; C4–C5 1.50, 2.12, 2.43; C7–O8 1.40, 1.76, 4.19